Lowest calculated barriers found (gas phase, electronic energies; products apart; closed-shell steps only; machine-learned potential)

Start: COc1ccc(C(O)(C[SiH3])OC)cc1

| product | barrier (kcal/mol) | reaction energy (kcal/mol) |
|---|---|---|
| COC1=C[C@H]2[SiH2]C[C@@](O)(OC)C2=CC1 | 69.8 ± 1.0 | 15.4 ± 1.0 |
| COC(=O)c1ccc(OC)cc1.C[SiH3] | 70.0 ± 1.0 | -7.4 ± 1.0 |
| COC1=CCC2=C[C@H]1[SiH2]C[C@]2(O)OC | 71.9 ± 1.0 | 42.9 ± 1.0 |


Start: CO[C@H]1N[C@]2(OC)N[C@H]12

| product | barrier (kcal/mol) | reaction energy (kcal/mol) |
|---|---|---|
| COC1=N[C@@H]1[C@H](N)OC | 51.2 ± 0.7 | -10.8 ± 0.6 |
| COC1=N[C@H](OC)[C@H]1N | 54.0 ± 0.6 | -29.0 ± 0.6 |


Start: CC=C=C(Br)C1C(C)=C1O

| product | barrier (kcal/mol) | reaction energy (kcal/mol) |
|---|---|---|
| C/C=C/C(Br)=C\C(C)=C=O | 29.9 ± 0.7 | -52.3 ± 0.7 |
| C=C=C(O)/C=C(Br)\C=C\C | 30.2 ± 0.7 | -30.4 ± 0.7 |
| C/C=C1/C(Br)=CC(C)=C1O | 31.7 ± 0.7 | -66.6 ± 0.7 |
| Br.C=CC#CC1C(C)=C1O | 44.8 ± 0.7 | 18.9 ± 0.8 |
| CC=C=C(Br)CC(C)=C=O | 58.3 ± 0.7 | -35.6 ± 0.7 |


Start: CC(C)(C)NNNCO

| product | barrier (kcal/mol) | reaction energy (kcal/mol) |
|---|---|---|
| CC(C)(C)N.N=NCO | 48.0 ± 0.6 | -6.8 ± 0.6 |
| C=NNNC(C)(C)C.O | 58.8 ± 0.6 | 6.0 ± 0.6 |


Start: CC1=CC(N)=CCC1(C)Cl

| product | barrier (kcal/mol) | reaction energy (kcal/mol) |
|---|---|---|
| CC1=C(C)CC(Cl)C(N)=C1 | 28.6 ± 0.7 | -0.1 ± 0.7 |
| C[C@]12C=C(N)CC[C@@]1(Cl)C2 | 56.9 ± 0.7 | 12.1 ± 0.7 |
| CC1=C(Cl)CC(C)C(N)=C1 | 64.3 ± 0.7 | 0.1 ± 0.7 |
| CC1=CC(=N)CCC1(C)Cl | 64.3 ± 0.7 | -4.4 ± 0.7 |
| C=C/C(N)=C\C(C)=C(/C)Cl | 70.3 ± 2.1 | 21.0 ± 0.7 |


Start: C[C@H]([SiH3])C[C@@H]1CCO1

| product | barrier (kcal/mol) | reaction energy (kcal/mol) |
|---|---|---|
| C=C.CC([SiH3])CC=O | 62.7 ± 0.6 | 6.5 ± 0.6 |
| CC([SiH3])/C=C/CCO | 63.8 ± 0.6 | -10.1 ± 0.6 |
| C=CCC(C)[SiH3].C=O | 63.9 ± 0.6 | 12.4 ± 0.6 |
| CC1CCCCO[SiH2]1 | 64.3 ± 0.7 | -56.1 ± 0.6 |
| CC[C@H]1C[C@H](C)[SiH2]O1 | 64.5 ± 0.6 | -57.8 ± 0.6 |
| C[C@H]1C[C@@H]1CCO[SiH3] | 65.3 ± 0.6 | -26.5 ± 0.6 |


Start: CC(C)=C=C1CCN1N

| product | barrier (kcal/mol) | reaction energy (kcal/mol) |
|---|---|---|
| CC(C)=C=C1C[CH-]N1[NH3+] | 73.4 ± 0.6 | 72.8 ± 0.6 |


Start: COCC(Cl)(C#N)ON

| product | barrier (kcal/mol) | reaction energy (kcal/mol) |
|---|---|---|
| COCC(Cl)=C=N.N=O | 57.0 ± 0.7 | 49.0 ± 0.6 |
| COCC(=O)Cl.N#CN | 58.7 ± 0.6 | -38.4 ± 0.6 |
| N.N#CC1(Cl)COCO1 | 79.3 ± 2.1 | -36.0 ± 0.6 |
| COCC1(Cl)ONC1=N | 86.3 ± 0.6 | 8.4 ± 0.6 |